[3,3] sigmatropic shift, calculated (gas phase, no zero-point energy; closed-shell steps only; from a machine-learned potential, ±0.03 eV)

barrier, reaction energy in eV
CC1=C2C(=O)N=C=CC12 | C[C@]12C(=C=O)[C@H]1[C@H]2C#N | 0.54 | -1.01
ONC#CN1CCC=CO1 | O=CC1CCN=C=C1NO | 0.64 | -1.66
CC(=O)OCC1=C(Cl)SB1 | C=C1BSC1(Cl)OC(C)=O | 1.27 | -0.35
C/C=C/SCC(=O)[SiH2]C | C=C(OC(C)C=S)[SiH2]C | 1.65 | 0.56
C=C=NC(=O)C=O | N#CCOC=C=O | 1.72 | 0.36
C=N[C@H](Br)[C@H](/C=C/CO)NC | CN/C=C\C(CO)C/N=C/Br | 1.86 | -0.36
C/C=C/NC(N)=C=O | CC(C=N)OC#CN | 2.20 | 1.29
C=CCC1(C(=O)S)CCNC1 | C=CCO/C(S)=C1\CCNC1 | 2.38 | 1.24
C=CC1CCNC1=C=O | C1#COC/C=C/CCN1 | 2.38 | 1.97
C=C(N)C(C)(F)C(=S)C=O | C/C(F)=C(\N)COC=C=S | 2.41 | 1.23